Ring closure (ring of 6), calculated barrier and reaction energy (gas phase, electronic energies; closed-shell steps only)

(barrier, reaction energy; kcal/mol)
- C=C/C(C)=C(/C)N=C → CC1=CCCN=C1C: 23.0 ± 0.6, -24.8 ± 0.6
- C#CCCC(=C)[O-] → C=C1CC[C-]=CO1: 23.1 ± 0.3, 18.5 ± 0.3
- C#CC/C=C(/C)[O-] → CC1=CC[C-]=CO1: 23.7 ± 0.3, 18.7 ± 0.3
- CSC#CC=C=C=S → CSC1=C=CC#CS1: 34.6 ± 0.7, 32.6 ± 0.6
- C=C([O-])Cc1ccncc1 → O=C1CC2=CC(C1)[N-]C=C2: 63.2 ± 0.7, 53.9 ± 0.7
- C=C([O-])Cc1ccccc1 → O=C1CC2=CC(C=C[CH-]2)C1: 67.8 ± 0.4, 59.0 ± 0.4
- C=C([O-])Cc1cccs1 → C=C1CC2=C[CH-]C(O1)S2: 70.2 ± 0.6, 56.5 ± 0.6
- C/C([O-])=C/c1ccco1 → CC1=C[C-]2C=CC(O1)O2: 73.7 ± 0.4, 67.2 ± 0.4